Calculated reaction path (electronic energies, gas phase; from a machine-learned potential, ±3 kJ/mol)

CC(C)(N)CON=C=C=O → CC(C)(N)C=O.N#CC=O

Start (Å)
C -1.367 1.148 0.637
C -0.670 -0.110 0.141
C -1.687 -1.111 -0.396
N 0.008 -0.733 1.274
C 0.287 0.302 -0.984
O 1.019 -0.827 -1.481
N 2.348 -1.020 -1.133
C 2.944 -0.204 -0.366
C 3.008 0.833 0.416
O 3.312 1.679 1.164
H -0.649 1.849 1.066
H -2.088 0.883 1.409
H -1.893 1.651 -0.174
H -2.382 -1.381 0.396
H -1.188 -2.014 -0.745
H -2.244 -0.686 -1.230
H 0.533 -1.546 0.977
H 0.654 -0.089 1.715
H -0.265 0.669 -1.849
H 0.969 1.083 -0.648

Saddle point (Å), 32 kJ/mol above the start
C -1.226 1.076 0.780
C -0.681 -0.216 0.197
C -1.804 -1.061 -0.390
N -0.046 -0.983 1.263
C 0.316 0.123 -0.933
O 0.981 -0.946 -1.408
N 2.728 -0.940 -1.069
C 3.127 0.054 -0.493
C 2.702 1.242 0.040
O 2.870 2.247 0.596
H -0.430 1.665 1.240
H -1.969 0.855 1.543
H -1.693 1.684 0.006
H -2.528 -1.300 0.386
H -1.403 -1.990 -0.795
H -2.308 -0.528 -1.196
H 0.468 -1.760 0.861
H 0.617 -0.413 1.773
H -0.137 0.705 -1.747
H 1.058 0.863 -0.464

Product (Å), -267 kJ/mol from the start
C -1.917 0.906 0.575
C -0.966 -0.130 -0.022
C -1.759 -1.228 -0.716
N -0.164 -0.701 1.042
C -0.146 0.604 -1.071
O 1.026 0.871 -0.969
N 3.141 -1.692 0.127
C 3.299 -0.554 0.247
C 3.411 0.908 0.384
O 3.509 1.434 1.462
H -1.359 1.670 1.117
H -2.591 0.410 1.270
H -2.508 1.396 -0.199
H -2.445 -1.682 -0.005
H -1.107 -2.008 -1.111
H -2.340 -0.819 -1.543
H 0.466 -1.400 0.661
H 0.426 0.007 1.457
H -0.710 0.920 -1.968
H 3.379 1.459 -0.553

Changing bonds at start, saddle and product (Å; atoms numbered as listed): C5–H20 1.09, 1.15, 3.66; O6–N7 1.39, 1.78, 3.50; C9–H20 2.31, 1.76, 1.09